Isomers, calculated energies in kcal/mol (gas phase, electronic energies; best shapes found; from a machine-learned potential, ±0.8 kcal/mol)

| isomer | energy |
|---|---|
| N#CC(=N)CCNC=S | 0.0 |
| N=C1N=CSC12CCN2 | 12.0 |
| N#CC1(NC=S)CCN1 | 17.3 |
| N#CC1(SC=N)CCN1 | 24.2 |

| isomer | energy |
|---|---|
| C=CC(=O)C(O)/N=N\C(C)=S | 0.0 |
| C=C=C1O[C@](C)(S)N=N[C@@H]1O | 20.9 |
| C=C=C(C=O)OC(C)(S)N=N | 27.6 |
| C=C=C(O)C(O)/N=N\C(C)=S | 29.4 |
| C=C=C1O[C@](C)([S-])[NH+]=N[C@@H]1O | 38.5 |